Addition, calculated (gas phase, no zero-point energy; relative to separate molecules; closed-shell steps only; from a machine-learned potential, ±0.8 kcal/mol)

(reaction energy; kcal/mol)
CSc1ccc[nH]1.O=[O+][O-] → CSC1(OOO)C=CC=N1: -29
BC.c1c[nH]c(C2CC2)c1 → CBC1C=C(C2CC2)NC1: -11
C#[N+][O-].FC(F)c1ccc[nH]1 → O/N=C\c1ccc(C(F)F)[nH]1: -41
C/N=C\CC=S.NSC1=C(Br)C1 → C=N[C@H](CC=S)[C@]1(SN)C[C@H]1Br: -49
Br.COC(=O)c1ccc[nH]1 → COC(=O)C1(Br)CC=CN1: +9
CC(=O)Nc1ccc[nH]1.F → CC(O)(F)Nc1ccc[nH]1: +4
C=P.[SiH3]c1ccc[nH]1 → CPC1C=NC([SiH3])=C1: -13
C=CC(=C)OC.[SiH3]c1ccc[nH]1 → C/C=C(\C[SiH2]c1ccc[nH]1)OC: -31
C=P.CC(=O)Oc1ccc[nH]1 → CC(=O)OC1=NC=CC1CP: -13
BO.Brc1ccc[nH]1 → OB[C@H]1C=CN[C@@H]1Br: -17
C=C(N)CO.CCO/C=N/C → CCOC(CC(=N)CO)NC: -13
BC.c1c[nH]c(-c2cccs2)c1 → CBC1(c2ccc[nH]2)C=CCS1: -13
O=[N+]([O-])c1ccc[nH]1.P → ON(OP)c1ccc[nH]1: -6
CC(C)c1cocn1.CC1OCN1S → CC(C)[C@H]1N=CO[C@@H]1SN1CO[C@H]1C: -11
C=CCc1ccc[nH]1.CS → CSC(C)Cc1ccc[nH]1: -26
Nc1ccc[nH]1.c1ccoc1 → N=C1NC=C[C@H]1[C@@H]1CC=CO1: -1
c1c[nH]c(C2CC2)c1.c1c[nH]cn1 → C1=CN[C@](C2CC2)([C@@H]2C=NC=N2)C1: +14
F.[SiH3]c1ccc[nH]1 → FC1C=C([SiH3])NC1: +13
C#N.CP(C)c1ccc[nH]1 → CP(C)C1=NC=CC1C=N: +7
CC(=O)O.FCc1ccc[nH]1 → C=C(O)OC1(CF)CC=CN1: +31
Brc1ccc[nH]1.CC(=O)O → C=C(O)OC1CC=C(Br)N1: +30
Brc1ccc[nH]1.CO → COC1(Br)C=CCN1: -3
Fc1ccc[nH]1.c1ccncc1 → FC1=C[C@H]([C@@H]2CC=CC=N2)C=N1: +19
CC(C)=CC=N.NC1CNPC1 → CC(C)[C@H](C=N)N1C[C@@H](N)CP1: -13
C=C(F)PC.CN=C1N(C)NN1C → CN=C1N(C)N(CC(F)PC)N1C: -22